Lowest calculated barriers found (gas phase, electronic energies; products apart; closed-shell steps only; from a machine-learned potential)

C=C(OC)C(C)(S)CO
  C=O.CO/C(C)=C(/C)S   barrier 42.2 ± 0.6 kcal/mol   ΔE = +22.7 ± 0.6 kcal/mol  (loss of formaldehyde)
  CO[C@]1(C)S[C@]1(C)CO   barrier 42.6 ± 0.6 kcal/mol   ΔE = -1.5 ± 0.6 kcal/mol
  C=C(OC)/C(C)=C/O.S   barrier 64.3 ± 0.7 kcal/mol   ΔE = +15.5 ± 0.6 kcal/mol  (loss of hydrogen sulfide)
  C=C(CO)C(=C)OC.S   barrier 72.5 ± 0.7 kcal/mol   ΔE = +21.6 ± 0.6 kcal/mol  (loss of hydrogen sulfide)
  CO[C@H]1COC[C@]1(C)S   barrier 90.4 ± 0.6 kcal/mol   ΔE = -0.8 ± 0.6 kcal/mol
  C.C=C(OC)C(=S)CO   barrier 91.1 ± 2.1 kcal/mol   ΔE = +16.7 ± 0.6 kcal/mol  (loss of methane)
C=C(O)CC(F)CC
  CCC(F)CC(C)=O   barrier 57.8 ± 0.6 kcal/mol   ΔE = -11.2 ± 0.6 kcal/mol  ([1,3] hydrogen shift)
  C=C(O)/C=C/CC.F   barrier 59.1 ± 0.6 kcal/mol   ΔE = +12.2 ± 0.6 kcal/mol  (loss of hydrogen fluoride)
  C=C(O)C/C=C\C.F   barrier 61.9 ± 0.6 kcal/mol   ΔE = +15.7 ± 0.6 kcal/mol  (loss of hydrogen fluoride)
  C[C@H]1[C@H](F)C[C@]1(C)O   barrier 73.9 ± 2.1 kcal/mol   ΔE = +4.1 ± 0.6 kcal/mol
  C=C=CC(F)CC.O   barrier 82.4 ± 0.6 kcal/mol   ΔE = +30.4 ± 0.6 kcal/mol  (loss of water)
  C#CCC(F)CC.O   barrier 84.7 ± 0.6 kcal/mol   ΔE = +30.4 ± 0.6 kcal/mol  (loss of water)
  C=C=O.CCC(C)F   barrier 91.2 ± 0.6 kcal/mol   ΔE = +15.7 ± 0.6 kcal/mol  (loss of ketene)
C=NSC(C)C(=O)C(=C)C
  C=C1CCNSC(C)C1=O   barrier 41.3 ± 0.7 kcal/mol   ΔE = -14.3 ± 0.7 kcal/mol
  C=NSC(C)C1=C(C)CO1   barrier 55.4 ± 0.7 kcal/mol   ΔE = +26.0 ± 0.7 kcal/mol  (ring closure (ring of 4))
  C=NS[C@H](C)[C@]1(O)CC1=C   barrier 66.9 ± 2.2 kcal/mol   ΔE = +31.3 ± 0.7 kcal/mol
  C=NS/C(C)=C(/O)C(=C)C   barrier 67.5 ± 0.7 kcal/mol   ΔE = +9.8 ± 0.7 kcal/mol  ([1,3] hydrogen shift)
C/N=C(/CO)OCl
  C=NC(=O)CO.Cl   barrier 29.8 ± 2.1 kcal/mol   ΔE = -35.3 ± 0.5 kcal/mol  (loss of hydrogen chloride)